Isomers, calculated energies in kJ/mol (gas phase, no zero-point energy; best shapes found)

| isomer | energy |
|---|---|
| CCC(/C=N/S)=C(\F)CN | 0 |
| CCC(/C=[NH+]\[S-])=C(\F)CN | 31 ± 9 |
| CC/C(CN=S)=C(\F)CN | 92 ± 9 |

| isomer | energy |
|---|---|
| CC[C@@H]1S[C@@]1(N)CO | 0 |
| CC/C(S)=C(\N)CO | 16 ± 2 |
| CCC(=S)C(N)CO | 17 ± 2 |